Calculated start, saddle point and product (gas phase, electronic energies; ±2 kJ/mol)

C=C[C@@H]1S[C@@H]1CO → C=CCC(=S)CO

Reactant (Å):
C 0.494 -1.105 1.533
C 0.573 -1.528 0.271
C -0.233 -0.989 -0.853
S 0.654 -0.244 -2.273
C -0.512 0.452 -1.066
C 0.041 1.531 -0.173
O -0.813 1.791 0.935
H 1.089 -1.579 2.302
H -0.152 -0.290 1.824
H 1.227 -2.354 0.019
H -1.013 -1.659 -1.198
H -1.483 0.680 -1.493
H 0.199 2.437 -0.762
H 0.999 1.221 0.232
H -1.591 2.252 0.618

Transition state (Å), 222 kJ/mol above it:
C 0.124 -0.926 1.795
C -0.014 -1.566 0.612
C 0.013 -1.050 -0.724
S 0.358 0.638 -2.915
C 0.126 0.301 -1.230
C 0.327 1.468 -0.268
O -0.777 1.669 0.603
H 0.114 -1.504 2.707
H 0.201 0.144 1.889
H -0.143 -2.641 0.648
H -0.129 -1.778 -1.516
H -1.021 0.041 -1.317
H 0.528 2.357 -0.860
H 1.197 1.265 0.357
H -1.425 2.199 0.137

Product (Å), at -2 kJ/mol:
C -0.081 -1.351 1.763
C 0.183 -1.422 0.460
C -0.620 -0.711 -0.597
S 0.913 0.215 -2.687
C 0.222 0.368 -1.227
C 0.473 1.589 -0.369
O -0.698 2.063 0.274
H 0.526 -1.873 2.488
H -0.914 -0.768 2.132
H 1.030 -1.997 0.105
H -0.934 -1.409 -1.370
H -1.496 -0.256 -0.134
H 0.951 2.360 -0.969
H 1.156 1.296 0.430
H -1.236 2.513 -0.380

Bond lengths, start to saddle to product (Å; atoms in order): C3–S4 1.83, 2.79, 2.75; C5–H12 1.09, 1.18, 2.13; C3–H12 2.18, 1.62, 1.09